Computed reactions, easiest found (gas phase, no zero-point energy; products apart; machine-learned potential, ±2 kJ/mol)

product, barrier, reaction energy (kJ/mol)

CC(C#N)/C(C#N)=N/C#N
[C-]#[N+]/C(=N\C#N)C(C)C#N	222	71

---

OC(F)/C=C(/F)CS
F.O=C/C=C(/F)CS	155	29
F.O=CCC1(F)CS1	297	31
C=C(F)CS.O=CF	301	26